Calculated relative energies of isomers, kcal/mol (gas phase, electronic energies; best shapes found; from a machine-learned potential)

CC(COC=S)PC#N  0.0
CC(C=S)(CO)PC#N  4.5 ± 0.6
C[C@@]1(PC#N)CO[C@H]1S  14.4 ± 0.6
C[C@@]12CO[C@H]1SC(=N)P2  33.5 ± 0.6

N/C=C\C=C\c1ccc(Cl)cc1  0.0
N=C/C=C\Cc1ccc(Cl)cc1  5.2 ± 0.8
N=C[C@@H]1C[C@H]1c1ccc(Cl)cc1  9.7 ± 0.8

CCC1(C)CSC(=N)C1  0.0
CCC1CCSC(=N)C1  3.1 ± 0.6
CCC1CN=C(SC)C1  6.6 ± 0.6
C=C(CC)CC(=N)SC  19.5 ± 0.6
C/C=C1/CNC(SC)C1  21.6 ± 0.6
C/C=C1\CNC(SC)C1  21.7 ± 0.6
C=C(/C=C(\N)SC)CC  26.3 ± 0.6

C=C=C=C(N=N)NN  0.0
C=C=C=C(N=[NH2+])[N-]N  18.4 ± 2.1
C=C=C1/C(=N/N)N1N  24.1 ± 2.1

C=C/C=C(\C)NC(C)=O  0.0
C=C(NC(C)=O)C1CC1  9.8 ± 0.6
CC(=O)/N=C(/C)C1CC1  11.7 ± 0.6
C=C(/N=C(\C)O)C1CC1  19.5 ± 0.6
C=C(O)NC(=C)C1CC1  34.8 ± 0.6
C=C([O-])/[NH+]=C(\C)C1CC1  44.1 ± 0.6

CC(=O)C1C=CCN1  0.0
CC(=O)/C=C\C=C/N  1.5 ± 0.6
CC(=O)C/C=C\C=N  5.2 ± 0.6
C=C(O)C/C=C\C=N  16.4 ± 0.6

N#CC1(CCF)CC1  0.0
FC1CC2([C]N1)CC2  32.2 ± 0.6
N=C1[C@@H]2C[C@]12CCF  40.8 ± 0.6

C=CC/C=C/C(C)=O  0.0
CC(=O)/C=C/C1CC1  5.1 ± 0.3
C=C(O)/C=C/C1CC1  15.7 ± 0.3
C/C(O)=C\C=C1CC1  23.7 ± 0.3
CC(O)=C=CC1CC1  30.9 ± 0.3
C/C(O)=C/[C@H]1[C@H]2C[C@@H]12  32.3 ± 0.3

C=C1/C(=C/F)N[C@@H](C)[C@@H]1S  0.0
C=C1[C@H]2S[C@]1(CF)N[C@H]2C  12.9 ± 0.7
C=CC(S)C(=C)C(=N)CF  12.9 ± 0.7
C=C(C=S)/C(=C/F)NCC  18.7 ± 0.7

CC/C=C/C=C/C#N  0.0
C=CC/C=C/CC#N  7.8 ± 0.6
N#CC/C=C/C1CC1  13.1 ± 0.6
C1=CC(C2CC2)N=C1  14.0 ± 0.6
C1=NC1/C=C/C1CC1  55.3 ± 0.6